Isomers, calculated energies in kcal/mol (gas phase, no zero-point energy; best shapes found; ±0.6 kcal/mol)

N#C/C=C/S/C=C/Cl  0.0
N#C[C@@H]1C=C(S)[C@H]1Cl  2.1
N#C[C@H]1[C@H](Cl)[C@@H]2S[C@H]12  2.3
N#C[C@@H]1C(S)=C[C@H]1Cl  2.3
N#CC1=C[C@@H](S)[C@H]1Cl  4.7

---

CC(=O)C1=C(F)CSN1C  0.0
C/N=C(\C(C)=O)C(F)C=S  6.2
C=C(O)C1=C(F)CSN1C  10.5

---

N=CC1=C(N)CCC=N1  0.0
C=C(N)[C@]12N=CC[C@H]1N2  25.8
C=C/N=C(\C=N)C(=C)N  30.0
C=C=N/C(=C\N)C(=C)N  34.8
C=C(N)C(=C=N)/N=C\C  39.0
C=C(N)C1(/N=C\C)C=N1  53.1

---

CC(C)C(=O)C(S)Br  0.0
CO/C(=C/S)C(C)Br  18.9
CC[C@]1(OC)S[C@@H]1Br  19.8
C/C=C(\OC)C(S)Br  26.0